Easiest reactions found, calculated (electronic energies, gas phase; products apart; closed-shell steps only)

Start: CC1(C)CC12CC2

| product | barrier (kcal/mol) | reaction energy (kcal/mol) | kind |
|---|---|---|---|
| C=C(C)C1(C)CC1 | 71.6 ± 2.0 | -13.5 ± 0.3 |  |
| C/C=C1\CC1(C)C | 73.0 ± 0.3 | -4.5 ± 0.3 |  |
| C=CC1CC1(C)C | 73.3 ± 2.0 | -12.9 ± 0.3 |  |
| CC(C)CC1=CC1 | 88.9 ± 2.0 | +12.1 ± 0.3 |  |
| CC(C)(C)C1=CC1 | 91.0 ± 2.0 | +10.2 ± 0.3 |  |


Start: C=C=CCC(=N)CSN

| product | barrier (kcal/mol) | reaction energy (kcal/mol) | kind |
|---|---|---|---|
| C=CC1CC(=N)[CH-][S+]1N | 49.8 ± 2.1 | +4.4 ± 0.6 |  |
| C=C=C/C=C(/N)CSN | 67.0 ± 0.6 | -0.9 ± 0.6 | [1,3] hydrogen shift |


Start: CC(=N)C(C)(O)CO

| product | barrier (kcal/mol) | reaction energy (kcal/mol) | kind |
|---|---|---|---|
| C/C(N)=C(\C)O.C=O | 47.0 ± 0.6 | +23.4 ± 0.6 | loss of formaldehyde |
| C[C@]1(N)OC[C@@]1(C)O | 63.0 ± 0.6 | +7.7 ± 0.6 |  |
| C=C(N)C(C)(O)CO | 71.3 ± 0.6 | +4.0 ± 0.6 | [1,3] hydrogen shift |
| CC(=N)/C(C)=C/O.O | 76.9 ± 0.6 | +10.5 ± 0.6 | loss of water |
| C.CC(=N)C(=O)CO | 87.1 ± 0.6 | +10.3 ± 0.6 | loss of methane |